Lowest calculated barriers found (electronic energies, gas phase; relative to separate molecules; products apart, ions in contact; closed-shell steps only)

# CCS[C@]1(C)CN[C@H]1C
* C=C(C)SCC.CC=N, barrier 2.71 ± 0.09 eV; reaction energy 0.34 ± 0.03 eV  (retro-[2+2] cycloaddition)
* C=CC(C)(CN)SCC, barrier 2.97 ± 0.03 eV; reaction energy -0.24 ± 0.03 eV

# C=NCC#CS.N=C1COCO1
* C=NCC#C[S-].[NH2+]=C1COCO1, barrier -0.12 ± 0.04 eV; reaction energy -0.18 ± 0.04 eV  (hydrogen transfer between molecules)
* C=NCC([C]S)/N=C1/COCO1, barrier 2.57 ± 0.10 eV; reaction energy 0.39 ± 0.04 eV  (addition)

# CBC(CC)(CO)NC
* C[BH2-]C(C)/C(CO)=[NH+]/C, barrier 1.07 ± 0.03 eV; reaction energy 0.44 ± 0.03 eV

# N[C@H]1C[C@H]1/C=C(\F)CCl
* N=CC/C=C/C(F)CCl, barrier 2.02 ± 0.03 eV; reaction energy -0.35 ± 0.03 eV
* CC(C=N)/C=C(\F)CCl, barrier 2.91 ± 0.03 eV; reaction energy -0.39 ± 0.03 eV
* CC(N)/C=C/C(F)=C/Cl, barrier 3.63 ± 0.03 eV; reaction energy -0.35 ± 0.03 eV
* CC(N)/C=C/C(F)=C\Cl, barrier 3.68 ± 0.03 eV; reaction energy -0.32 ± 0.03 eV
* NCC/C=C/C(F)=C\Cl, barrier 3.79 ± 0.03 eV; reaction energy -0.21 ± 0.03 eV

# C=C=NP1CC1.CCSPC
* CCSP(C)C/C=N/P1CC1, barrier 1.69 ± 0.09 eV; reaction energy -1.48 ± 0.03 eV  (addition)
* CCSPCC/C=N/P1CC1, barrier 2.61 ± 0.09 eV; reaction energy -1.16 ± 0.03 eV  (addition)
* CCSPC/C(C)=N/P1CC1, barrier 2.88 ± 0.03 eV; reaction energy -1.30 ± 0.03 eV
* C=C(NP1CC1)C(C)SPC, barrier 3.31 ± 0.03 eV; reaction energy -1.19 ± 0.03 eV  (addition)

# C#CC(C)Br.NNBCBr
* CC(Br)/C=C/B(CBr)NN, barrier 1.13 ± 0.03 eV; reaction energy -2.21 ± 0.03 eV  (addition)
* C=C(B(CBr)NN)C(C)Br, barrier 1.27 ± 0.03 eV; reaction energy -2.09 ± 0.03 eV  (addition)

# C#CC1(O)CCCC1(C)C
* C#CC1=CCCC1(C)C.O, barrier 2.85 ± 0.02 eV; reaction energy 0.32 ± 0.02 eV  (loss of water)
* C#C.CC1(C)CCCC1=O, barrier 3.30 ± 0.02 eV; reaction energy 0.47 ± 0.02 eV  (loss of acetylene)
* C=C1OC12CCCC2(C)C, barrier 3.32 ± 0.02 eV; reaction energy 0.02 ± 0.02 eV
* C#CC(=O)CCCC(C)C, barrier 3.77 ± 0.02 eV; reaction energy 0.30 ± 0.02 eV

# CC(=O)O/C([O-])=C(\C)c1cccs1
* C/C(=C(/[O-])O)c1cccs1.C=C=O, barrier 2.95 ± 0.04 eV; reaction energy 1.16 ± 0.04 eV  (loss of ketene)

# CC1(NN)CN1.CN1C=CC1=O
* CN1C=CC(=O)NC(C)(NN)C1, barrier 2.65 ± 0.04 eV; reaction energy -3.16 ± 0.04 eV

# CCOC/C=N\C(C)CN
* C=CNC(C)CN.CC=O, barrier 2.52 ± 0.03 eV; reaction energy 0.09 ± 0.03 eV  (loss of acetaldehyde)
* C/C=N\CCOCC.C=N, barrier 2.63 ± 0.03 eV; reaction energy 0.95 ± 0.03 eV

# CNC(N)C(=O)F
* CNC=N.F.[C-]#[O+], barrier 1.61 ± 0.02 eV; reaction energy 0.63 ± 0.02 eV
* CN.N=CC(=O)F, barrier 2.38 ± 0.02 eV; reaction energy 0.86 ± 0.02 eV  (loss of methylamine)
* CNC(N)=C=O.F, barrier 2.78 ± 0.02 eV; reaction energy 1.69 ± 0.02 eV  (loss of hydrogen fluoride)

# C=C[C@]1(C)CN[C@@H]1C
* C=CNC/C(C)=C\C, barrier 1.93 ± 0.02 eV; reaction energy -0.32 ± 0.02 eV
* CC1=CCCNC1C, barrier 2.11 ± 0.09 eV; reaction energy -1.08 ± 0.02 eV  ([1,3] shift of a group)
* C=CNC/C(C)=C/C, barrier 2.24 ± 0.02 eV; reaction energy -0.33 ± 0.02 eV
* C[C@H]1N2CC1(C)[C@H]2C, barrier 4.29 ± 0.03 eV; reaction energy 1.19 ± 0.03 eV